Addition, calculated barrier and reaction energy (electronic energies, gas phase; relative to the pair in contact; closed-shell steps only)

barrier, reaction energy in kcal/mol
C=C[OH2+].C=O | C=C[OH+]CO | 13.3 ± 0.2 | 0.5 ± 0.2
CC(=O)OCC#C[O-].CO | COC(C)([O-])OCC=C=O | 16.8 ± 0.4 | 8.3 ± 0.4
CC(=O)OCC#C[O-].CO | CO/C([O-])=C/COC(C)=O | 26.2 ± 0.4 | -23.2 ± 0.4
FC1=[NH+]C=CC1.O | OC1CCC(F)=[NH+]1 | 74.0 ± 0.5 | -1.5 ± 0.5